Lowest calculated barriers found (gas phase, electronic energies; reactants and products apart; closed-shell steps only)

Reactions of C/C=C(\CC)NN

| product | barrier (kcal/mol) | reaction energy (kcal/mol) |
|---|---|---|
| CCC(CC)=[NH+][NH-] | 39.6 ± 0.5 | 10.2 ± 0.5 |
| CCC(CC)=NN | 55.2 ± 0.5 | -11.4 ± 0.5 |

Reactions of C#CCC[Si](C)(C)Cl.CN

| product | barrier (kcal/mol) | reaction energy (kcal/mol) |
|---|---|---|
| C=C(CN)CC[Si](C)(C)Cl | 60.0 ± 0.7 | -37.9 ± 0.7 |
| C.C#CCC[Si](C)(Cl)CN | 110.0 ± 0.9 | 0.7 ± 0.7 |

Reactions of C=C(C)C[Si](C)(C)Cl.O=[O+][O-]

| product | barrier (kcal/mol) | reaction energy (kcal/mol) |
|---|---|---|
| CC1(C[Si](C)(C)Cl)COOO1 | 2.3 ± 1.0 | -57.5 ± 1.2 |
| C=C(C)C(OOO)[Si](C)(C)Cl | 19.4 ± 2.3 | -41.7 ± 1.1 |
| C=C(C)C[Si](C)(Cl)OOOC | 34.6 ± 2.2 | -62.5 ± 0.8 |

Reactions of C#CCC[Si](C)(C)Cl.F

| product | barrier (kcal/mol) | reaction energy (kcal/mol) |
|---|---|---|
| C#CCC[Si](C)(C)F.Cl | 28.9 ± 0.6 | -8.6 ± 0.6 |
| C#CCC.C[Si](C)(F)Cl | 36.8 ± 0.6 | -36.6 ± 0.6 |
| C.C#CCC[Si](C)(F)Cl | 43.0 ± 0.6 | -35.8 ± 0.6 |
| C=C(F)CC[Si](C)(C)Cl | 45.0 ± 0.6 | -27.9 ± 0.6 |
| C[Si](C)(Cl)CC/C=C/F | 52.7 ± 0.6 | -23.6 ± 0.6 |